Isomers by computed energy, kcal/mol (gas phase, no zero-point energy; best shapes found; ±0.5 kcal/mol)

isomer,energy
CO/C=N\C(C)=N/N,0.0
C=C(N=N)NCOC,17.7
COC/N=C(/C)N=N,18.4

isomer,energy
CC(C=O)(CCO)C(=N)Br,0.0
C/C(=C(/N)Br)C1OCCO1,9.6
C/C(=C/OCC=O)C(N)Br,13.1
C=COC(O)/C(C)=C(\N)Br,16.4
C[C@]1(C2OCCO2)N[C@H]1Br,23.7

isomer,energy
NC1=N[SiH2]OCC1,0.0
CC1O[SiH2]N=C1N,0.4
N=C1CCO[SiH2]N1,0.6
C=C/C(N)=N\[SiH2]O,8.4
NC1=CCO[SiH2]N1,10.0
CCO[SiH2]N=C=N,10.2

isomer,energy
[N-]=[N+]=NCC=O,0.0
N=N/N=C/C=O,12.1
N=N/N=C\C=O,15.0
N#[N+]/N=C\C[O-],33.5
C=CON=[N+]=[N-],48.8